Isomers, calculated energies in kJ/mol (gas phase, electronic energies; best shapes found; ±2 kJ/mol)

isomer,energy
COC(=N)SCO,0
NC1(SCO)CO1,71
NC1(CO)COS1,97

isomer,energy
C=N[C@H](C)[C@](C)(O)C(C)=N,0
C=N[C@H](C)[C@](C)(O)C(=C)N,25
[CH-]=C([NH3+])[C@@](C)(O)[C@@H](C)N=C,290